Loss of nitrogen, calculated barrier and reaction energy (electronic energies, gas phase; products apart; closed-shell steps only)

barrier, reaction energy in kJ/mol
CC=C=C(Cl)C(/C=C/C)N=N>>CC=C=C(Cl)/C=C/CC.N#N  46 ± 3  -246 ± 3
CC1=C(C(=O)N=N)C(=O)CN1>>CC1NCC(=O)C1=C=O.N#N  134 ± 3  -145 ± 3
COCCC(N)N=N>>COCCCN.N#N  208 ± 9  -209 ± 2
CC1=C(C(=O)N=N)C(=O)CN1>>CC1=C(C=O)C(=O)CN1.N#N  243 ± 3  -207 ± 3
N=NC1[B-]23CC[N+]12C3N>>N#N.NC1[B-]23CC[N+]12C3  244 ± 3  -217 ± 3